Loss of hydrogen cyanide: 4 computed examples (gas phase, no zero-point energy; products apart; closed-shell steps only; ±0.6 kcal/mol)

barrier, reaction energy in kcal/mol
- N=COCC(=O)Cl → C#N.O=C(Cl)CO: 67.1, +10.9
- CCC(=N)C(F)C=N → C#N.CC/C(N)=C\F: 43.3, +14.3
- C/C(CON1CC1)=C(\O)C#N → C#N.CC(=C=O)CON1CC1: 84.2, +22.6
- C=NC(C(=O)Cl)C1(C)CC1 → C#N.CC1(/C=C(/O)Cl)CC1: 53.6, +18.8